Easiest reactions found, calculated (gas phase, no zero-point energy; reactants and products apart; closed-shell steps only; machine-learned potential)

**C[C@@]1(N)C[C@@](F)(Br)S1**

| product | reaction energy (kJ/mol) | barrier (kJ/mol) |
|---|---|---|
| CC(=N)CC(F)(S)Br | 9 ± 2 | 88 ± 2 |
| C=C(F)Br.CC(N)=S | 68 ± 2 | 256 ± 2 |

**CCC[Si](C)([SiH3])OBN**

| product | reaction energy (kJ/mol) | barrier (kJ/mol) |
|---|---|---|
| CC/C=[Si](\C)[SiH3].NBO | 302 ± 3 | 334 ± 3 |
| C=CC.C[SiH]([SiH3])OBN | 137 ± 3 | 338 ± 3 |
| CCC[SiH](C)[SiH2]OBN | 20 ± 3 | 354 ± 3 |
| C=[Si]([SiH3])OBN.CCC | 215 ± 3 | 386 ± 3 |
| C=C.C[Si](C)([SiH3])OBN | 98 ± 3 | 466 ± 3 |

**C=C(O)C(=O)C(=C)NCN**

| product | reaction energy (kJ/mol) | barrier (kJ/mol) |
|---|---|---|
| C=C(O)C(=O)C(C)=N.C=N | 79 ± 3 | 204 ± 3 |
| C=C(O)C1(O)C/C1=N\CN | 163 ± 3 | 222 ± 3 |
| C=C(C=O)NCN.C=C=O | 85 ± 3 | 430 ± 3 |

**C=C(C#N)CS.NC1(F)CSS1**

| product | reaction energy (kJ/mol) | barrier (kJ/mol) |
|---|---|---|
| N=C=C(CS)CNC1(F)CSS1 | 32 ± 4 | 201 ± 4 |
| C=C(CS)C(=N)NC1(F)CSS1 | -40 ± 4 | 246 ± 4 |
| C[C@@](C#N)(CS)N[C@@]1(F)CSS1 | -64 ± 4 | 250 ± 4 |

**C=C(C)P(C)Br.C=N/C(C)=C/Cl**

| product | reaction energy (kJ/mol) | barrier (kJ/mol) |
|---|---|---|
| CC1=NCC[C@@](C)(P(C)Br)[C@H]1Cl | -193 ± 4 | 65 ± 4 |

**O=CCC(=O)C(O)O**

| product | reaction energy (kJ/mol) | barrier (kJ/mol) |
|---|---|---|
| O=C1C[C@@H](O)O[C@H]1O | -21 ± 1 | 177 ± 1 |
| O.O=CCC(=O)C=O | 60 ± 1 | 197 ± 1 |
| O=C(/C=C/O)C(O)O | 12 ± 1 | 255 ± 2 |
| O=C/C=C(\O)C(O)O | -6 ± 1 | 260 ± 2 |
| O=C(/C=C\O)C(O)O | -18 ± 1 | 264 ± 2 |
| OC(O)=C1CC(O)O1 | 106 ± 1 | 277 ± 8 |

**N=COC=C=O.O=CCC(=O)F**

| product | reaction energy (kJ/mol) | barrier (kJ/mol) |
|---|---|---|
| N=COCC(=O)O/C=C\C(=O)F | -162 ± 4 | 113 ± 4 |
| O=C=CO/C=N\C(O)CC(=O)F | -53 ± 4 | 156 ± 4 |
| N=COC(C=O)O/C=C\C(=O)F | -94 ± 4 | 199 ± 4 |
| N=COC(C=O)O/C(F)=C/C=O | -18 ± 4 | 209 ± 4 |
| N=COC(F)(CC=O)C(=O)C=O | -75 ± 4 | 276 ± 4 |

**F[C@@H](S)[C@H]1CC[C@@H]1Cl**

| product | reaction energy (kJ/mol) | barrier (kJ/mol) |
|---|---|---|
| F.S=C[C@H]1CC[C@@H]1Cl | 54 ± 2 | 198 ± 2 |
| ClC1CCC1.FC=S | 97 ± 2 | 352 ± 2 |